Computed reactions, easiest found (electronic energies, gas phase; products apart; ±0.7 kcal/mol)

CC1=C(C=O)ONCC1N
1. C/C(=C/N)C(=O)C=O.C=N; activation energy 31.2 kcal/mol   energy change -17.6 kcal/mol
2. C=C1/C(=C\O)ONCC1N; activation energy 38.1 kcal/mol   energy change +13.4 kcal/mol
3. C[C@@H](C(=O)C=O)[C@@H](N)C=N; activation energy 39.3 kcal/mol   energy change -32.8 kcal/mol
4. C[C@@H](C(=O)C=O)[C@H](N)C=N; activation energy 44.8 kcal/mol   energy change -32.0 kcal/mol
5. C/C(C(=O)C=O)=C(\N)CN; activation energy 71.0 kcal/mol   energy change -40.0 kcal/mol